Calculated reaction energies (electronic energies, gas phase; products apart, ions in contact; closed-shell steps only; machine-learned potential, ±2 kJ/mol)

From CCC(C)/C(F)=C(/O)F

| product | reaction energy (kJ/mol) |
|---|---|
| CC/C(C)=C/C(=O)F.F | -82 |
| CCC(C)C(F)=C=O.F | 71 |
| C/C=C(/F)C(O)F.C=C | 89 |
| C[C@@H]1[C@@H](C)C1(F)[C@@H](O)F | -3 |

From O=C1CCN2CC2O1

| product | reaction energy (kJ/mol) |
|---|---|
| CC1=NCCC(=O)O1 | -135 |
| CC1N=CCC(=O)O1 | -102 |
| O=CN1CCC(=O)C1 | -111 |
| O=C=CCN1CC1O | 112 |
| O=C(O)CCN1C=C1 | 180 |
| O=C1CCN=CCO1 | -47 |
| O=CCCN1CC1=O | 77 |

From C/C=C(\C)NN

| product | reaction energy (kJ/mol) |
|---|---|
| CC/C(C)=[NH+]\[NH-] | 53 |
| CC/C(C)=N/N | -42 |
| C=C/C(C)=N/N.[H][H] | 100 |

From CC(=O)/[NH+]=C(\C)CO

| product | reaction energy (kJ/mol) |
|---|---|
| C=C(CO)/[NH+]=C(/C)O | 2 |
| CC1=[NH+][C@@H](C)[C@@H](O)O1 | -58 |
| CC(=[OH+])/N=C(\C)CO | 59 |
| C=C(CO)[NH2+]C(C)=O | 82 |
| CC#N.CC#[O+].CO | 169 |

From C=C[C@@H](CC)[C@H](O)CO

| product | reaction energy (kJ/mol) |
|---|---|
| C/C=C/C(O)CO.C=C | 97 |
| CC[C@@H]1CCOC[C@H]1O | -55 |
| C=C/C(=C\CO)CC.O | 44 |

From CC[C@@H](C)[C@H](Br)CCl

| product | reaction energy (kJ/mol) |
|---|---|
| Br.CCC(C)/C=C/Cl | 93 |
| C=C(Br)C(C)CC.Cl | 81 |
| C[C@@H]1CCC[C@H]1Br.Cl | 15 |